Calculated reaction energies (electronic energies, gas phase; products apart; machine-learned potential, ±0.02 eV)

**CO[C@H](C)[C@H](C)Br**

| product | reaction energy (eV) |
|---|---|
| Br.C/C=C(/C)OC | +0.84 |
| Br.C=CC(C)OC | +0.98 |
| COC(Br)C(C)C | -0.13 |
| C=CC(C)Br.CO | +0.81 |
| COC(C)CCBr | +0.05 |
| C/C=C(/C)Br.CO | +0.71 |